Computed reactions, easiest found (gas phase, electronic energies; products apart; closed-shell steps only; ±0.5 kcal/mol)

Reactant: C=C(C)N(C)C=S
Product: C/N=C/S.C=C=C
Barrier: 69 kcal/mol
Reaction energy: 43 kcal/mol